Calculated barriers (gas phase, no zero-point energy)

CCC(=C=C=CN)CCl

| product | barrier (kcal/mol) | kind |
|---|---|---|
| CCC(=C=CC=N)CCl | 52.2 ± 0.7 | [1,3] hydrogen shift |
| CCC(C#CC=N)CCl | 53.9 ± 0.6 | [1,5] hydrogen shift |
| C/C=C(\C#CCN)CCl | 70.7 ± 0.6 | [1,5] hydrogen shift |
| CC/C(C#CCN)=C/Cl | 72.1 ± 0.7 | [1,5] hydrogen shift |


O=C=CC1([SiH3])CC1

| product | barrier (kcal/mol) | kind |
|---|---|---|
| O=CC1[SiH2]C12CC2 | 40.4 ± 0.5 |  |
| C=C/C([SiH3])=C\C=O | 51.0 ± 2.1 |  |
| O=C1C=C([SiH3])CC1 | 51.8 ± 0.6 | [1,3] shift of a group |
| O=C([SiH3])C=C1CC1 | 65.4 ± 0.5 | [1,3] shift of a group |
| C#CO.[SiH3]C1=CC1 | 86.9 ± 0.5 |  |
| OC#CC1([SiH3])CC1 | 88.7 ± 0.6 |  |